Calculated relative energies of isomers, kJ/mol (gas phase, electronic energies; best shapes found; from a machine-learned potential)

| isomer | energy |
|---|---|
| C[C@@H](CF)CC(=O)[C@H](C)O | 0 |
| C[C@@H](CF)C[C@]1(O)O[C@H]1C | 79 ± 3 |
| C[C@@H](CF)C[C@@]1(O)O[C@H]1C | 85 ± 3 |

| isomer | energy |
|---|---|
| C=C(NC)C(=O)CN | 0 |
| C/N=C(/C)C(=O)CN | 19 ± 2 |
| CN/C(C)=C(\[O-])C=[NH2+] | 34 ± 3 |
| C=C(NC)/C(O)=C/N | 37 ± 2 |
| CNC1(C)NCC1=O | 52 ± 2 |
| C/N=C1\CC1(O)CN | 144 ± 2 |

| isomer | energy |
|---|---|
| O=COCCO | 0 |
| OC1COCO1 | 43 ± 1 |
| O=CCOCO | 69 ± 1 |
| O/C=C/OCO | 114 ± 1 |
| [CH2-][OH+]COC=O | 385 ± 1 |

| isomer | energy |
|---|---|
| C=C(N=O)OCN | 0 |
| C=NN(O)C(=C)O | 10 ± 2 |
| C=C1OCNN1O | 10 ± 2 |

| isomer | energy |
|---|---|
| C=CCO[SiH2]C(CC)CN | 0 |
| CCC1([SiH3])CNCCCO1 | 114 ± 3 |
| C=CCOC([SiH3])(CC)CN | 170 ± 3 |

| isomer | energy |
|---|---|
| C=C(Cl)C(C)POC | 0 |
| CO[C@@]1(Cl)CP[C@@H]1C | 16 ± 2 |
| C=CC(Cl)(CP)OC | 63 ± 2 |